Computed barriers and reaction energies (electronic energies, gas phase; products apart, ions in contact)

C1NC([NH2:1])=C([NH2:2])S1>>C1NC(=[NH:1])[C-]([NH3+:2])S1
broken N1-H3; formed N2-H3
activation energy 150 ± 2 kJ/mol   reaction energy 143 ± 2 kJ/mol

NC1=[C:1](N)[S:2]CN1>>NC(NC[S-:2])=[C:1]=[NH2+]
broken C1-S2
activation energy 238 ± 2 kJ/mol   reaction energy 179 ± 2 kJ/mol

NC1=C([NH2:1])[NH:2]CS1>>NC1=C([NH3+:1])[N-:2]CS1
broken N2-H3; formed N1-H3
activation energy 254 ± 2 kJ/mol   reaction energy 174 ± 2 kJ/mol

C1NC([NH2:1])=C([NH2:2])S1>>C1NC(=[NH:1])C(=[NH:2])S1.[H:3][H:4]
broken N1-H3, N2-H4; formed H3-H4
activation energy 277 ± 2 kJ/mol   reaction energy 65 ± 2 kJ/mol

NC1=[C:1](N)[NH:4][CH2:3][S:2]1>>NC([CH:1](N)[N:4]=[CH2:3])=[S:2]
broken S2-C3, N4-H5; formed C1-H5
activation energy 311 ± 9 kJ/mol   reaction energy -12 ± 2 kJ/mol

---

CO[CH2:2][C@H]([C@@H]1CO1)[CH:1]=[N+](C)C>>C/[O+]=[CH:2]/[C@H]([C@@H]1CO1)[CH2:1]N(C)C
broken C2-H3; formed C1-H3
activation energy 208 ± 3 kJ/mol   reaction energy 128 ± 3 kJ/mol

C[N+:2](C)=C[C@@H:1]([C@@H]1CO1)[CH2:3][O:4][CH3:5]>>C[N+:2](C)(/C=[CH:1]/C1CO1)[CH3:5].[CH2:3]=[O:4]
broken C1-C3, O4-C5; formed N2-C5
activation energy 358 ± 3 kJ/mol   reaction energy 61 ± 3 kJ/mol